Hydrogen shift, calculated (electronic energies, gas phase; closed-shell steps only; machine-learned potential)

reaction energy, barrier in kJ/mol
CN(C=O)Cc1ccc(N)cc1 → CN(C=O)CC1=CCC(=N)C=C1: 111 ± 4, 336 ± 4
ClC1CPON1 → ClC1C[P-]O[NH2+]1: 200 ± 2, 215 ± 2
O=c1ccn(CF)cc1 → [O-]C1=C=C[N+](CF)=CC1: 336 ± 3, 459 ± 3
CC#Cn1ccc(=O)cc1 → CC#C[N+]1=CCC([O-])=C=C1: 334 ± 3, 457 ± 3
CP(C)n1ccc(=O)cc1 → CP(C)[N+]1=CCC([O-])=C=C1: 330 ± 3, 459 ± 3
COC1=C([O-])N=[NH+]C1 → COC1CN=NC1=O: -89 ± 9, 230 ± 9
O=C(O)n1ccc(=O)cc1 → O=C(O)[N+]1=CCC([O-])=C=C1: 361 ± 3, 473 ± 3
O=c1ccn(CCO)cc1 → [O-]C1=C=C[N+](CCO)=CC1: 307 ± 3, 444 ± 3
Nc1ccc(CN(C=O)C[SiH3])cc1 → N=C1C=CC(CN(C=O)C[SiH3])=CC1: 117 ± 4, 348 ± 4
CC1NCCNN1S → CC1N[CH-]C[NH2+]N1S: 312 ± 2, 339 ± 2